[1,4] hydrogen shift, calculated barrier and reaction energy (gas phase, no zero-point energy; closed-shell steps only; from a machine-learned potential)

(barrier, reaction energy; kJ/mol)
NCC(=O)N=C=C(N)Cl → N=C(Cl)[C]NC(=O)CN: 158 ± 3, +44 ± 3
CC/C(C)=C(/CO)N(C)C → CCC(C)C(C[O-])=[N+](C)C: 194 ± 3, +153 ± 3
C=C(NS)/C(O)=C/Cl → CC(=[NH+]/[S-])/C(O)=C/Cl: 204 ± 2, -15 ± 2
C[C@@H](N)C(=O)[C@@H]1C=N1 → C/C(N)=C(/[O-])C1C=[NH+]1: 251 ± 2, +164 ± 9
CNN(C)C#CCCl → C/N=[N+](C)\[C-]=C\CCl: 255 ± 2, +32 ± 3
C/C=C(/C)N[SiH3] → CC/C(C)=[NH+]/[SiH2-]: 269 ± 2, +113 ± 2